Lowest calculated barriers found (gas phase, no zero-point energy; closed-shell steps only; machine-learned potential, ±1 kcal/mol)

reaction, reaction energy, barrier (kcal/mol)
COC(=O)c1ccnc(C(F)(F)F)n1>>O=C1OC[C@@H]2C=N[C@@H](C(F)(F)F)N=C12,17.1,102.7
COC(=O)c1ccnc(C(F)(F)F)n1>>COC(=O)C1=NC(=C(F)F)N=CC1F,44.3,102.9
COC(=O)c1ccnc(C(F)(F)F)n1>>CO/C([O-])=C1\C=CN(C(F)(F)F)C#[N+]1,58.0,117.3